Calculated reactions, lowest barriers found (gas phase, no zero-point energy; reactants and products apart; closed-shell steps only)

O[C@@H]1C=C2CC[C@@H]21
  O/C=C\C1=CCC1   energy change -36.9 ± 0.3 kcal/mol, activation energy 29.7 ± 0.3 kcal/mol
  C=C1CCC1C=O   energy change -42.1 ± 0.3 kcal/mol, activation energy 47.8 ± 2.0 kcal/mol


C/N=C1/CCPO1
  C/N=C/CCP=O   energy change 11.9 ± 0.5 kcal/mol, activation energy 58.3 ± 0.5 kcal/mol
  CNC1=CCPO1   energy change 8.0 ± 0.5 kcal/mol, activation energy 72.5 ± 0.5 kcal/mol
  CN1PCCC1=O   energy change -13.9 ± 0.5 kcal/mol, activation energy 74.5 ± 0.5 kcal/mol
  C=PO/C(C)=N\C   energy change 16.3 ± 0.5 kcal/mol, activation energy 81.7 ± 2.1 kcal/mol
  C=POC(=C)NC   energy change 25.5 ± 0.5 kcal/mol, activation energy 90.1 ± 2.1 kcal/mol


C=C(CNC)/N=C/SCC
  CCSC1CC(CNC)=N1   energy change 8.6 ± 0.7 kcal/mol, activation energy 38.6 ± 0.7 kcal/mol
  C=C.C=C(CNC)NC=S   energy change 16.3 ± 0.7 kcal/mol, activation energy 51.0 ± 0.7 kcal/mol


CP(C)c1ccc(C=O)cc1
  CP(C)c1ccccc1.[C-]#[O+]   energy change 3.7 ± 0.8 kcal/mol, activation energy 91.0 ± 0.9 kcal/mol


ClC1=COPC1.NCOC(N)=O
  N=C(OCN)OC1(Cl)COPC1   energy change 10.0 ± 0.8 kcal/mol, activation energy 53.1 ± 0.8 kcal/mol


B[C@@]1(F)C[C@@H]1O.C=C=C1BCS1
  OC1CC1(F)BC/C=C1\[BH-]2C[S+]21   energy change -48.8 ± 0.8 kcal/mol, activation energy -3.6 ± 0.8 kcal/mol


CC(C)=C(F)C(C)(C)F
  C=C(C)C(F)=C(C)C.F   energy change 13.3 ± 0.6 kcal/mol, activation energy 56.9 ± 0.6 kcal/mol
  CC(C)[C@@]1(F)C[C@@]1(C)F   energy change 10.2 ± 0.6 kcal/mol, activation energy 83.6 ± 2.1 kcal/mol
  C.C=C(C)/C(F)=C(/C)F   energy change 22.4 ± 0.6 kcal/mol, activation energy 86.7 ± 0.6 kcal/mol
  CC(C)=C1CC1(C)F.F   energy change 30.9 ± 0.7 kcal/mol, activation energy 95.2 ± 0.7 kcal/mol


CSC1=C2CC1NCO2
  C=[NH+]C1CC([O-])=C1SC   energy change -25.6 ± 0.7 kcal/mol, activation energy 1.4 ± 0.6 kcal/mol
  C=N.CSC1=CCC1=O   energy change -34.7 ± 0.6 kcal/mol, activation energy 11.4 ± 0.6 kcal/mol
  C=C1OCNC=C1SC   energy change -63.9 ± 0.6 kcal/mol, activation energy 20.9 ± 0.7 kcal/mol